Isomers, calculated energies in eV (gas phase, no zero-point energy; best shapes found; machine-learned potential, ±0.02 eV)

isomer,energy
CC(=N)C(O)Br,0.00
C=C(N)C(O)Br,0.24
N/C(=C\O)CBr,0.24
N[C@]1(Br)C[C@@H]1O,0.83

isomer,energy
CCOC(C)(F)SC,0.00
CCC(C)(F)OSC,0.19
CCC(C)(OF)SC,3.13

isomer,energy
COCCc1ccc(C)o1,0.00
COCC=C=CCC(C)=O,1.38
C=C(O)CC=C=CCOC,1.87

isomer,energy
C=C/C(C=N)=C(\C)O,0.00
C/C=C(\C=N)C(C)=O,0.01
C=CC1(C(C)=O)CN1,0.72

isomer,energy
CC(=O)C(C)C/C(C)=C(\Cl)Br,0.00
C=C1O[C@](Cl)(Br)[C@@H](C)C[C@H]1C,0.10
C=C=C(C)C[C@H](C)[C@@](O)(Cl)Br,0.99
C#C[C@H](C)C[C@H](C)[C@@](O)(Cl)Br,1.06

isomer,energy
C=C(C=S)/C(C#N)=N\C,0.00
N#CC12NCCC1=CS2,0.01
C=NC1(C#N)SCC1=C,0.13
C#CCS/C(C#N)=N\C,0.72
C#CCSC(=C=N)N=C,1.80

isomer,energy
CC1(C)C=CC(Br)C1,0.00
CC1(C)CC1/C=C\Br,1.09
CC1(C)CC1/C=C/Br,1.12
CC(C)(C)C=C=CBr,1.37
CC(C)(C)C1C=C1Br,2.25

isomer,energy
CC(=S)C(=S)C(=O)F,0.00
C=C(S)C(=S)C(=O)F,0.05
C=C1SC1(S)C(=O)F,0.43
C=C1SC(O)(F)C1=S,0.56

isomer,energy
C=C=C[Si](C)(C)C,0.00
C#CC[Si](C)(C)C,0.10
C=C(C)C=[Si](C)C,0.73

isomer,energy
C[C@@H]1[C@H]2CO[C@@H]1S2,0.00
C/C=C/OCC=S,0.35
C[C@H]1[C]OC[C@H]1S,1.32